Computed reactions, easiest found (gas phase, no zero-point energy; products apart; closed-shell steps only; from a machine-learned potential, ±0.02 eV)

{"reactant": "COC(C)(C#N)NN", "reactions_ev": [{"product": "COC(C)=C=N.N=N", "reaction_energy": 2.1, "barrier": 2.36}, {"product": "C/C(C#N)=N/N.CO", "reaction_energy": 0.16, "barrier": 2.37, "type": "loss of methanol"}, {"product": "C=O.CC(=C=N)NN", "reaction_energy": 1.74, "barrier": 2.49, "type": "loss of formaldehyde"}, {"product": "COC(C)=N.N#CN", "reaction_energy": -0.78, "barrier": 2.95}]}